Dissociation, calculated barrier and reaction energy (gas phase, electronic energies; products in contact; from a machine-learned potential)

barrier, reaction energy in kcal/mol
C/C(N)=C(\O)C(N)(S)CCCl → C/C(N)=C(\O)C(=[NH2+])CCCl.[SH-]: 21.6 ± 0.8, +12.4 ± 0.8
CS/C=N/SSSN → C/[S+]=C\N=S=S.N[S-]: 38.6 ± 2.1, +32.9 ± 2.1
CCSC(C)(O)C(=C=S)CC → CC/[S+]=C(/C)O.CCC#C[S-]: 45.7 ± 0.8, +45.2 ± 0.8
C=[N+](OC)[SiH-]F → C=[N+]=[SiH]F.C[O-]: 17.3 ± 0.5, +16.7 ± 2.1
CC(C)(O)[N+](=O)O → CC(C)=[OH+].O=NO: 2.5 ± 0.5, -6.1 ± 0.5
C=C(C)/C(N)=C(/O)CF → C=C(C)C(=[NH2+])C(=C)O.[F-]: 45.9 ± 0.7, +44.2 ± 0.7